Computed reactions and their energies (gas phase, no zero-point energy; products apart; from a machine-learned potential, ±0.6 kcal/mol)

Reactions of CC/N=N/C(=O)Cl

| product | reaction energy (kcal/mol) |
|---|---|
| CCN(Cl)N=C=O | 20.1 |
| C/C=N/N=C=O.Cl | 0.7 |
| C/C=N\N=C=O.Cl | 1.2 |
| O/C(Cl)=N\N1CC1 | 17.3 |
| C=NN(C)C(=O)Cl | -6.8 |

* * *

Reactions of CC1(O)C=C(S)SCC1

| product | reaction energy (kcal/mol) |
|---|---|
| CC1(O)C=C([S-])[SH+]CC1 | 35.9 |
| CC1(O)CCSC(=S)C1 | -5.2 |
| C=C1C=C(S)SCC1.O | 11.1 |
| C=C(S)SCCC(C)=O | 10.7 |
| CC1=CCSC(S)=C1.O | 10.8 |
| CC1=CC(=S)SCC1.O | 2.9 |
| C=CC(C)(O)C=C(S)S | 26.5 |

* * *

Reactions of C[C@@H]1CN[C@@]1(O)C#N

| product | reaction energy (kcal/mol) |
|---|---|
| CC(CN)C(=O)C#N | -11.0 |
| C=CC.N#CC(=N)O | 8.6 |
| CC1CN=C1C#N.O | 14.5 |

* * *

Reactions of COC(=O)OC(SC)=C(O)O

| product | reaction energy (kcal/mol) |
|---|---|
| COC(=O)OC(=C=O)SC.O | 21.2 |
| C.COC(=O)OC(=S)C(=O)O | -1.6 |
| COC=O.CSC(=O)C(=O)O | -9.9 |